Isomers by computed energy, kcal/mol (gas phase, no zero-point energy; best shapes found; ±0.6 kcal/mol)

isomer,energy
CC1N=C(C=O)CN1,0.0
C[C@@H]1N=C[C@H](C=O)N1,2.1
C/C=N/CC(=N)C=O,10.0
C=CNCC(=N)C=O,16.4